Easiest reactions found, calculated (gas phase, electronic energies; relative to separate molecules; machine-learned potential, ±1.8 kJ/mol)

**Br.BrCC1CO1**

| product | barrier (kJ/mol) | reaction energy (kJ/mol) |
|---|---|---|
| OC(CBr)CBr | 130 | -139 |